Loss of ethane: 10 computed examples (electronic energies, gas phase; products apart; closed-shell steps only)

reaction energy in kcal/mol
CCC(O)(F)CC=S | CC.O=C(F)CC=S | 7.8 ± 0.6
CC[C@H](O)[C@@H](F)[C@@H](C)CF | CC.C[C@@H](CF)[C@H](F)C=O | 18.9 ± 0.7
CCC(O)(CCN)N=O | CC.NCCC(=O)N=O | 18.4 ± 2.1
C=CC(CC)(NC)OCN=N | C=C/C(=N/C)OCN=N.CC | 13.0 ± 0.8
CCC(C)(C)NCC(C)=N | CC.CC(=N)CN=C(C)C | 13.7 ± 0.7
CCC(=N)C(CN)OP | CC.N#CC(CN)OP | 11.4 ± 0.6
CCCNC1N=C=CC=C1Br | C=NC1N=C=CC=C1Br.CC | 23.6 ± 0.8
CC/C(O)=N\SC | CC.CSN=C=O | 10.5 ± 0.5
CC[C@](C)(N)[C@H](C)COC | CC.COC/C(C)=C(/C)N | 16.2 ± 0.7
CCC(O)N(N)CC | CC.CCN(N)C=O | -2.0 ± 0.6